Computed reactions, easiest found (electronic energies, gas phase; products apart; from a machine-learned potential, ±0.03 eV)

reaction, barrier, reaction energy (eV)
C[C@@H]1C[C@H](O)N/C1=C(\O)Br>>CC(CC=O)/C(N)=C(/O)Br  1.83  0.34
C[C@@H]1C[C@H](O)N/C1=C(\O)Br>>Br.C[C@@H]1C[C@H](O)NC1=C=O  2.17  0.89
C[C@@H]1C[C@H](O)N/C1=C(\O)Br>>CC(C)/C(NC=O)=C(/O)Br  3.56  -0.37
CC/C=N/C(=C\N)C(C)N>>CCC/N=C(\C=N)C(C)N  1.50  0.13